Computed reactions, easiest found (gas phase, no zero-point energy; reactants and products apart; closed-shell steps only; from a machine-learned potential)

{
  "reactant": "c1csc(C2CO2)c1",
  "reactions_kcal_mol": [
    {
      "product": "O=CCc1cccs1",
      "barrier": 48.8,
      "reaction_energy": -22.1,
      "error": 2.1
    },
    {
      "product": "C1=CC2OCC=C2S1",
      "barrier": 54.8,
      "reaction_energy": 4.3,
      "error": 2.1,
      "type": "[1,3] shift of a group"
    },
    {
      "product": "CC(=O)c1cccs1",
      "barrier": 63.1,
      "reaction_energy": -32.4,
      "error": 2.1
    },
    {
      "product": "c1csc(C2[CH-][OH+]2)c1",
      "barrier": 71.6,
      "reaction_energy": 64.4,
      "error": 0.6,
      "type": "[1,2] hydrogen shift"
    },
    {
      "product": "O=C/C=C1\\CC=CS1",
      "barrier": 73.2,
      "reaction_energy": -9.7,
      "error": 2.1
    },
    {
      "product": "C1=CC2OCC=C1S2",
      "barrier": 86.4,
      "reaction_energy": 48.7,
      "error": 0.6,
      "type": "[1,5] shift of a group"
    },
    {
      "product": "C1=C/C(=C2/CO2)SC1",
      "barrier": 97.1,
      "reaction_energy": 25.2,
      "error": 0.6,
      "type": "[1,5] hydrogen shift"
    },
    {
      "product": "C1=CC2COC=C1S2",
      "barrier": 100.4,
      "reaction_energy": 48.9,
      "error": 0.6,
      "type": "[1,5] shift of a group"
    }
  ]
}


{
  "reactant": "O=C1NOCNS1",
  "reactions_kcal_mol": [
    {
      "product": "OC1=NOCNS1",
      "barrier": 44.0,
      "reaction_energy": 7.4,
      "error": 0.5,
      "type": "[1,3] hydrogen shift"
    },
    {
      "product": "NC(=O)SNC=O",
      "barrier": 60.6,
      "reaction_energy": -54.2,
      "error": 2.1
    },
    {
      "product": "N=C=O.O/C=[NH+]\\[S-]",
      "barrier": 65.1,
      "reaction_energy": -27.0,
      "error": 0.5,
      "type": "loss of isocyanic acid"
    },
    {
      "product": "C=[NH+]SC(=O)N[O-]",
      "barrier": 65.9,
      "reaction_energy": 56.1,
      "error": 2.1,
      "type": "ring opening"
    },
    {
      "product": "O=C=NOCNS",
      "barrier": 71.1,
      "reaction_energy": 19.1,
      "error": 0.5
    },
    {
      "product": "NC1ONC(=O)S1",
      "barrier": 82.2,
      "reaction_energy": -12.9,
      "error": 0.5
    },
    {
      "product": "C=[NH+]S/C([O-])=N\\O",
      "barrier": 96.1,
      "reaction_energy": 69.4,
      "error": 2.1
    }
  ]
}


{
  "reactant": "BC.FC(F)(F)c1ccc(C2CO2)cc1",
  "reactions_kcal_mol": [
    {
      "product": "C[BH-]1C2C=C(C(F)(F)F)CC=C2C2C[O+]12",
      "barrier": 37.9,
      "reaction_energy": -11.8,
      "error": 1.1
    },
    {
      "product": "CB[C@@H]1C=C([C@@H]2CO2)CC=C1C(F)(F)F",
      "barrier": 40.2,
      "reaction_energy": -3.0,
      "error": 1.1,
      "type": "addition"
    }
  ]
}


{
  "reactant": "C=C(O)S/C(=C\\C)C(O)([SiH3])Cl",
  "reactions_kcal_mol": [
    {
      "product": "C=C(O)S/C(=C\\C)C(=O)[SiH3].Cl",
      "barrier": 22.8,
      "reaction_energy": 5.9,
      "error": 0.8,
      "type": "loss of hydrogen chloride"
    },
    {
      "product": "C=C=O.CCC(=S)C(O)([SiH3])Cl",
      "barrier": 36.8,
      "reaction_energy": 10.1,
      "error": 0.8,
      "type": "loss of ketene"
    },
    {
      "product": "C=C=O.C[C@@H]1S[C@H]1[C@@](O)([SiH3])Cl",
      "barrier": 48.5,
      "reaction_energy": 7.7,
      "error": 2.1,
      "type": "loss of ketene"
    }
  ]
}


{
  "reactant": "N[C@@]1(O)NC[C@H]1O",
  "reactions_kcal_mol": [
    {
      "product": "NCC(O)C(N)=O",
      "barrier": 35.5,
      "reaction_energy": -29.8,
      "error": 0.6
    },
    {
      "product": "N=C1NCC1O.O",
      "barrier": 48.4,
      "reaction_energy": 12.1,
      "error": 0.5,
      "type": "loss of water"
    },
    {
      "product": "N=C(O)C(O)CN",
      "barrier": 48.9,
      "reaction_energy": -16.6,
      "error": 0.5
    },
    {
      "product": "NC1=NCC1O.O",
      "barrier": 50.8,
      "reaction_energy": 12.7,
      "error": 0.5,
      "type": "loss of water"
    },
    {
      "product": "N.OC1=NCC1O",
      "barrier": 59.2,
      "reaction_energy": 16.1,
      "error": 0.5,
      "type": "loss of ammonia"
    },
    {
      "product": "NC1(O)C=CN1.O",
      "barrier": 79.0,
      "reaction_energy": 23.2,
      "error": 0.5,
      "type": "loss of water"
    }
  ]
}


{
  "reactant": "CP(C)CC(=[NH2+])O[B-](F)(F)F",
  "reactions_kcal_mol": [
    {
      "product": "CP(C)CC(N)(F)OB(F)F",
      "barrier": 37.4,
      "reaction_energy": 29.1,
      "error": 0.8,
      "type": "[1,3] shift of a group"
    },
    {
      "product": "CP(C)CC(=N)[OH+][B-](F)(F)F",
      "barrier": 53.2,
      "reaction_energy": 27.1,
      "error": 0.8,
      "type": "[1,3] hydrogen shift"
    }
  ]
}


{
  "reactant": "CC#CC(O)ONC",
  "reactions_kcal_mol": [
    {
      "product": "CC=C=CO.CN=O",
      "barrier": 47.6,
      "reaction_energy": 24.0,
      "error": 0.6
    },
    {
      "product": "CC#CC=O.CNO",
      "barrier": 48.9,
      "reaction_energy": 12.9,
      "error": 0.6
    },
    {
      "product": "C=N.CC#CC(O)O",
      "barrier": 60.6,
      "reaction_energy": -17.2,
      "error": 0.6
    }
  ]
}


{
  "reactant": "C=C(O)[C@@H]1ON(C)[C@@H]1N",
  "reactions_kcal_mol": [
    {
      "product": "C/N=C/N.C=C(O)C=O",
      "barrier": 40.4,
      "reaction_energy": -36.2,
      "error": 2.1,
      "type": "retro-[2+2] cycloaddition"
    },
    {
      "product": "C/C(O)=C\\ON(C)C=N",
      "barrier": 46.2,
      "reaction_energy": -1.3,
      "error": 0.6
    },
    {
      "product": "C/N=C\\N.C=C(O)C=O",
      "barrier": 47.5,
      "reaction_energy": -34.5,
      "error": 2.2,
      "type": "retro-[2+2] cycloaddition"
    },
    {
      "product": "CC(=O)[C@@H]1ON(C)[C@@H]1N",
      "barrier": 64.8,
      "reaction_energy": -5.0,
      "error": 0.6,
      "type": "[1,3] hydrogen shift"
    }
  ]
}